Loss of ethylene, calculated (gas phase, electronic energies; products apart; closed-shell steps only)

barrier, reaction energy in kcal/mol
- C=NC(CC)NPC → C/N=C/NPC.C=C: 54.0 ± 0.6, 16.1 ± 0.6
- C#COCCC(=O)SC → C=C.CSC(=O)C=C=O: 56.2 ± 0.7, -18.6 ± 0.6
- CC#C[C@@](C)(CC)[C@@H](C)SN → C=C.CC=C=C(C)C(C)SN: 59.4 ± 0.8, 25.3 ± 0.8
- C=CC[SiH2]C(=O)CCC → C=C.C=CC[SiH2]C(=C)O: 61.7 ± 0.6, 31.7 ± 0.6
- CCC(C)/C(F)=N/N → C/C=C(\F)NN.C=C: 66.8 ± 0.6, 41.2 ± 0.6
- CCSC1CCC(=O)S1 → C=C.O=C1CCC(S)S1: 78.2 ± 2.1, 26.7 ± 0.6